Computed reactions, easiest found (gas phase, no zero-point energy; relative to separate molecules; products apart, ions in contact; closed-shell steps only)

BN=C(Cl)CC.N#CC([SiH3])Br
  BN(C(=N)C([SiH3])Br)/C(Cl)=C\C   barrier 152 ± 3 kJ/mol   reaction energy -40 ± 3 kJ/mol  (addition)

C=C1[C@H](C)O[C@@]1(N)ON
  C=C(C(=N)ON)C(C)O   barrier 149 ± 3 kJ/mol   reaction energy -66 ± 3 kJ/mol
  C=C=C(N)ON.CC=O   barrier 163 ± 3 kJ/mol   reaction energy 131 ± 3 kJ/mol  (retro-[2+2] cycloaddition)
  C=C=CC.NOC(N)=O   barrier 259 ± 3 kJ/mol   reaction energy -12 ± 3 kJ/mol  (retro-[2+2] cycloaddition)
  C=CC(=C)C(N)(O)ON   barrier 269 ± 3 kJ/mol   reaction energy -38 ± 3 kJ/mol

CSN1CN=C=CO1
  C=NSC.N#CC=O   barrier 6 ± 2 kJ/mol   reaction energy -261 ± 2 kJ/mol  (retro-[4+2] cycloaddition)

CC(C)/C=C(\N)F
  CC(C)C=C=N.F   barrier 238 ± 2 kJ/mol   reaction energy 82 ± 2 kJ/mol  (loss of hydrogen fluoride)
  CC(C)=CC(=N)F.[H][H]   barrier 252 ± 2 kJ/mol   reaction energy 92 ± 2 kJ/mol  (loss of hydrogen)
  CC(C)C#CN.F   barrier 269 ± 2 kJ/mol   reaction energy 130 ± 2 kJ/mol  (loss of hydrogen fluoride)
  CC(C)CC(=N)F   barrier 273 ± 2 kJ/mol   reaction energy -47 ± 2 kJ/mol  ([1,3] hydrogen shift)
  C.C/C=C/C(=N)F   barrier 273 ± 2 kJ/mol   reaction energy 36 ± 2 kJ/mol  (loss of methane)
  C.C/C=C\C(=N)F   barrier 290 ± 2 kJ/mol   reaction energy 41 ± 2 kJ/mol  (loss of methane)
  C[C@H]1C[C@H]1[C@@H](N)F   barrier 367 ± 9 kJ/mol   reaction energy 23 ± 2 kJ/mol

CC#CC(C)(N)N(O)C=O
  CC(N)=C=C(C)O/C=N\O   barrier 128 ± 3 kJ/mol   reaction energy 49 ± 3 kJ/mol  ([3,3] sigmatropic shift)
  CC#CC(C)=N.O/C=N\O   barrier 139 ± 3 kJ/mol   reaction energy 68 ± 3 kJ/mol
  C/C=C1/ON(C=O)C1(C)N   barrier 326 ± 3 kJ/mol   reaction energy -24 ± 3 kJ/mol

CC1CCSC1.S=C/C(Br)=C\Cl
  CC1C=[S+]CC1.[S-]/C=C(/Br)CCl   barrier 123 ± 9 kJ/mol   reaction energy 99 ± 9 kJ/mol  (hydrogen transfer between molecules)
  C[C@H]1CS[C@H](S/C=C(/Br)CCl)C1   barrier 140 ± 9 kJ/mol   reaction energy -119 ± 4 kJ/mol  (addition)
  C[C@H]1CSC[C@@H]1[C@@H](Cl)/C(Br)=C\S   barrier 176 ± 4 kJ/mol   reaction energy -123 ± 4 kJ/mol  (addition)
  ClC/C(Br)=C\SCC1CCSC1   barrier 188 ± 9 kJ/mol   reaction energy -109 ± 4 kJ/mol  (addition)
  S/C=C(/Br)[C@H](Cl)C[C@@H]1CCSC1   barrier 189 ± 4 kJ/mol   reaction energy -115 ± 4 kJ/mol  (addition)
  C[C@]1([C@@H](Cl)/C(Br)=C\S)CCSC1   barrier 200 ± 4 kJ/mol   reaction energy -113 ± 4 kJ/mol  (addition)